Calculated reactions (electronic energies, gas phase; relative to separate molecules; closed-shell steps only)

From COC1BN1C

| product | barrier (kJ/mol) |
|---|---|
| BC(N=C)OC | 125 ± 2 |
| COC1=[N+](C)[BH2-]1 | 206 ± 2 |
| C=[O+]/C=[BH-]\NC | 255 ± 2 |
| CB/N=C\OC | 339 ± 9 |

* * *

From CN1CN=C(S)C1

| product | barrier (kJ/mol) |
|---|---|
| CN1CNC(=S)C1 | 134 ± 2 |
| C=NC(S)/C=N/C | 271 ± 2 |
| C[NH+]1[CH-]C(S)=NC1 | 280 ± 2 |
| CN1[CH-][NH+]=C(S)C1 | 296 ± 2 |
| CN(C)CN=C=S | 296 ± 2 |

* * *

From CN1C=C1SN.FC1=NCNO1

| product | barrier (kJ/mol) |
|---|---|
| CN1[CH-]C1(SN)[NH+]1CN=C(F)O1 | 77 ± 4 |
| CN1[C@@H](SN)[C@@H]1[C@@]1(F)N=CNO1 | 85 ± 4 |
| C[NH+]1[CH-]C1(SN)N1CN=C(F)O1 | 105 ± 4 |

* * *

From C/C=C/C=C=O.C=C=C=C(P)Br

| product | barrier (kJ/mol) |
|---|---|
| CC1C=CC(=O)C(=C=C(P)Br)C1 | 77 ± 4 |
| C=C=C1[C@@H](C)C=CC(=O)[C@@]1(P)Br | 84 ± 4 |
| C=C=C1C(=O)C=C[C@@H](C)[C@]1(P)Br | 89 ± 4 |
| C=C=C(C(=O)C/C=C/C)C(=P)Br | 122 ± 4 |
| C=C=C=C(Br)PC(C)/C=C\C=O | 133 ± 4 |
| C#C/C(=C(\P)Br)C(C=C=O)CC | 135 ± 4 |

* * *

From CC(C)=C=C=C(C)CCl

| product | barrier (kJ/mol) |
|---|---|
| C=C(C)C(Cl)=C=C(C)C | 194 ± 9 |
| C/C(C#CC(C)C)=C\Cl | 266 ± 3 |
| C=C(C#CC(C)C)CCl | 276 ± 3 |

* * *

From C/C=C/CS.C=C1CSC1

| product | barrier (kJ/mol) |
|---|---|
| CCC(CS)CC1=CSC1 | 150 ± 3 |
| C=CC(CS)C1(C)CSC1 | 150 ± 3 |
| CC(/C=C/S)C1(C)CSC1 | 150 ± 3 |
| CC(CCS)CC1=CSC1 | 151 ± 3 |

* * *

From CCC(O)(CN)CF

| product | barrier (kJ/mol) |
|---|---|
| CC/C(=C\F)CN.O | 308 ± 2 |
| CC/C(=C\N)CF.O | 318 ± 2 |
| C/C=C(\CN)CF.O | 326 ± 2 |
| CCC(=O)CF.CN | 396 ± 2 |
| C=N.CCC(O)CF | 468 ± 3 |

* * *

From CC1(C(F)(Cl)C(N)=O)CC1

| product | barrier (kJ/mol) |
|---|---|
| CC1(C(F)(Cl)C(=N)O)CC1 | 201 ± 3 |
| CC1(C(F)Cl)CC1.N=C=O | 365 ± 3 |
| CC1=CC1.N/C(O)=C(\F)Cl | 380 ± 3 |

* * *

From C=C1OC(=O)C1F

| product | barrier (kJ/mol) |
|---|---|
| C=C=O.O=C=CF | 220 ± 2 |
| C=C=CF.O=C=O | 223 ± 2 |
| O=C1CC(=O)C1F | 224 ± 2 |
| C=C(O)C(F)=C=O | 325 ± 2 |
| C=C(F)C1OC1=O | 342 ± 2 |

* * *

From CN/C(N)=C\Cl.O=NC1=C(F)SN1

| product | barrier (kJ/mol) |
|---|---|
| CNC(=[NH2+])[C@@H](Cl)[C@@]1(F)SN/C1=N\[O-] | 2 ± 4 |

* * *

From N/C(F)=C/F.N=CC(N)=O

| product | barrier (kJ/mol) |
|---|---|
| N=C(F)[C@@H](F)[C@@H](N)C(N)=O | 67 ± 3 |
| N=C(F)CF.N=CC(=N)O | 75 ± 3 |
| N=C[C@@](N)(O)[C@@H](F)C(=N)F | 93 ± 3 |
| N=CC(=N)O[C@@H](F)[C@@H](N)F | 209 ± 3 |

* * *

From C#CCC(F)=S.NC(=O)P1CC1

| product | barrier (kJ/mol) |
|---|---|
| N=C(O/C=C/CC(F)=S)P1CC1 | 222 ± 4 |
| C=C(CC(F)=S)OC(=N)P1CC1 | 261 ± 4 |
| O=C(N/C=C\CC(F)=S)P1CC1 | 325 ± 4 |